Easiest reactions found, calculated (electronic energies, gas phase; relative to the pair in contact; products in contact)

CC(=O)OCN=C=O.O=[N+]=O

| product | reaction energy (kJ/mol) | barrier (kJ/mol) |
|---|---|---|
| CC(=O)O/C=N\C#[O+].O=NO | -109 ± 3 | 185 ± 9 |